Reactions found by calculation (gas phase, electronic energies; reactants and products apart; closed-shell steps only; machine-learned potential)

reactant: C[S:1]/[C:2](=C1/CCO1)[OH:3]
product: C1CC(=[C:2]=[O:3])O1.C[SH:1]
bonds: broken S1–C2, O3–H4; formed S1–H4
barrier: 50.0 ± 0.6 kcal/mol
reaction energy: +31.5 ± 0.6 kcal/mol

reactant: CS/C([OH:1])=[C:2]1/CCO1
product: CSC(=[O:1])[CH:2]1CCO1
bonds: broken O1–H3; formed C2–H3
barrier: 54.9 ± 0.6 kcal/mol
reaction energy: -19.3 ± 0.6 kcal/mol

reactant: CS/[C:1](O)=C1/C[CH2:2][O:3]1
product: CS[C:1]1(O)C(=[O:3])C[CH2:2]1
bonds: broken C2–O3; formed C1–C2
barrier: 54.9 ± 0.6 kcal/mol
reaction energy: -22.5 ± 0.6 kcal/mol

reactant: CS/[C:1](O)=C1/C[CH2:2]O1
product: CS[CH:1](O)C1=[O+][CH-:2]C1
bonds: broken C2–H3; formed C1–H3
barrier: 81.8 ± 0.6 kcal/mol
reaction energy: +50.4 ± 0.6 kcal/mol

reactant: CS/C(O)=[C:1]1/[CH2:2][CH2:3][O:4]1
product: CSC(O)=[C:1]=[CH2:2].[CH2:3]=[O:4]
bonds: broken C1–O4, C2–C3
barrier: 81.9 ± 2.1 kcal/mol
reaction energy: +26.7 ± 0.6 kcal/mol

* * *

reactant: COC1=C(Br)[S:1][CH2:2][C:3](=O)[O:4]1
product: COC(C(Br)=[S:1])=[O:4].O=[C:3]=[CH2:2]
bonds: broken S1–C2, C3–O4
barrier: 38.6 ± 0.7 kcal/mol
reaction energy: +21.1 ± 0.7 kcal/mol

reactant: COC1=[C:1](Br)S[CH2:2][C:3](=O)[O:4]1
product: COC([CH:1](Br)S[CH:2]=[C:3]=O)=[O:4]
bonds: broken C2–H5, C3–O4; formed C1–H5
barrier: 55.2 ± 0.7 kcal/mol
reaction energy: -1.1 ± 0.7 kcal/mol

reactant: O=C1CS[C:3](Br)=C([O:2][CH3:1])O1
product: O=C1CS[C:3](Br)([CH3:1])C(=[O:2])O1
bonds: broken C1–O2; formed C1–C3
barrier: 68.5 ± 0.7 kcal/mol
reaction energy: -31.3 ± 0.7 kcal/mol

reactant: CO[C:1]1=[C:2]([Br:3])SCC(=O)[O:4]1
product: CO/[C:1](=[C:2]1/SCC(=O)[O:4]1)[Br:3]
bonds: broken C1–O4, C2–Br3; formed C1–Br3, C2–O4
barrier: 81.9 ± 0.7 kcal/mol
reaction energy: +1.6 ± 0.7 kcal/mol

* * *

reactant: CN[CH:1]([OH:2])[S:3]C
product: CN[CH:1]=[O:2].C[SH:3]
bonds: broken C1–S3, O2–H4; formed S3–H4
barrier: 29.6 ± 0.4 kcal/mol
reaction energy: -2.4 ± 0.4 kcal/mol

reactant: CS[CH:2]([NH:1]C)[OH:3]
product: CS[CH:2]=[O:3].C[NH2:1]
bonds: broken N1–C2, O3–H4; formed N1–H4
barrier: 37.4 ± 0.4 kcal/mol
reaction energy: +5.8 ± 0.4 kcal/mol

reactant: C[NH:1][CH:2](O)[S:3]C
product: C/[N:1]=[CH:2]\O.C[SH:3]
bonds: broken N1–H4, C2–S3; formed S3–H4
barrier: 39.8 ± 0.4 kcal/mol
reaction energy: +12.6 ± 0.4 kcal/mol

reactant: CS[CH:2]([NH:1]C)[OH:3]
product: CS/[CH:2]=[N:1]/C.[OH2:3]
bonds: broken N1–H4, C2–O3; formed O3–H4
barrier: 54.1 ± 0.5 kcal/mol
reaction energy: +6.2 ± 0.4 kcal/mol

reactant: C[NH:1]C(O)[S:2][CH3:3]
product: C[NH+:1](C(O)[S-:2])[CH3:3]
bonds: broken S2–C3; formed N1–C3
barrier: 66.2 ± 0.4 kcal/mol
reaction energy: +14.2 ± 0.4 kcal/mol

reactant: CN[CH:1]([OH:2])[S:3][CH3:4]
product: CN[CH:1]=[S:3].[OH:2][CH3:4]
bonds: broken C1–O2, S3–C4; formed O2–C4
barrier: 79.2 ± 0.4 kcal/mol
reaction energy: +10.2 ± 0.4 kcal/mol

* * *

reactant: C=[C:1]=C(O)/C(C)=[N:2]/NC
product: C=[C:1]1C(O)=C(C)[N:2]1NC
bonds: formed C1–N2
barrier: 37.6 ± 0.7 kcal/mol
reaction energy: +12.6 ± 0.6 kcal/mol

reactant: CN/[N:2]=C(\C)C(O)=C=[CH2:1]
product: CN[NH:2]/C(C)=C(/O)C#[CH:1]
bonds: broken C1–H3; formed N2–H3
barrier: 54.6 ± 0.6 kcal/mol
reaction energy: +15.7 ± 0.6 kcal/mol

* * *

reactant: CO[C@@H](C[Si@H:1](C)S)[C@@H:2]1C[O:3]1
product: CO[C@H]1C[Si@:1](C)(S)[O:3]C[CH2:2]1
bonds: broken Si1–H4, C2–O3; formed Si1–O3, C2–H4
barrier: 62.2 ± 0.7 kcal/mol
reaction energy: -64.4 ± 0.7 kcal/mol

* * *

reactant: C[CH2:1]C#[C:2]C#N.n1n[n:4][cH:3]s1
product: C[CH:1]=C=[C:2](C#N)[CH:3]1SN=N[NH:4]1
bonds: broken C1–H5; formed C2–C3, H5–N4
barrier: 38.9 ± 0.8 kcal/mol
reaction energy: -3.1 ± 0.8 kcal/mol

reactant: CC[C:1]#[C:2]C#N.s1[cH:3][n:4][n:5][n:6]1
product: CC[c:1]1[c:2](C#N)[cH:3]s[n:6]1.[N:4]#[N:5]
bonds: broken C3–N4, N5–N6; formed C1–N6, C2–C3
barrier: 41.0 ± 0.8 kcal/mol
reaction energy: -101.3 ± 0.8 kcal/mol